Calculated reactions (gas phase, electronic energies; reactants and products apart; closed-shell steps only)

reactant: C/C=C(\C)[CH2:1]/[C:2](=C/O)[F:3]
product: C/C=C(\C)[CH:1]=[C:2]=CO.[FH:3]
bonds: broken C1–H4, C2–F3; formed F3–H4
reaction energy: 26.8 ± 0.6 kcal/mol
barrier: 78.5 ± 0.6 kcal/mol

reactant: C=[N:1]C(C)(SC)[SH:2]
product: C=[NH+:1]C(C)(SC)[S-:2]
bonds: broken S2–H3; formed N1–H3
reaction energy: 19.0 ± 0.5 kcal/mol
barrier: 28.6 ± 0.5 kcal/mol

reactant: C=N[C:1](C)([SH:2])[S:3]C
product: C=N[C:1](C)=[S:2].C[SH:3]
bonds: broken C1–S3, S2–H4; formed S3–H4
reaction energy: 13.3 ± 0.5 kcal/mol
barrier: 35.8 ± 0.5 kcal/mol

reactant: C[C:2](S)(N=[CH2:1])[S:3][CH3:4]
product: C/[C:2](S)=N/[CH3:1].[S:3]=[CH2:4]
bonds: broken C2–S3, C4–H5; formed C1–H5
reaction energy: 18.0 ± 0.5 kcal/mol
barrier: 39.7 ± 0.5 kcal/mol

reactant: C[C:2](S)(N=[CH2:1])[S:3]C
product: C/[C:2](S)=N/[CH2:1][S:3]C
bonds: broken C2–S3; formed C1–S3
reaction energy: -8.3 ± 0.5 kcal/mol
barrier: 47.0 ± 0.5 kcal/mol

reactant: CC(S)(S[CH3:3])[N:2]=[CH2:1]
product: CC1(S)S[CH2:3][CH2:1][NH:2]1
bonds: broken C3–H4; formed C1–C3, N2–H4
reaction energy: -18.1 ± 0.5 kcal/mol
barrier: 80.4 ± 0.5 kcal/mol

reactant: C=N[C:1](SC)([CH3:2])[SH:3]
product: C=N[CH:1](SC)[CH2:2][SH:3]
bonds: broken C1–S3, C2–H4; formed C1–H4, C2–S3
reaction energy: 1.1 ± 0.5 kcal/mol
barrier: 85.5 ± 0.5 kcal/mol

reactant: N#CC(C=[N+]([O-])[O-:1])[S:3][CH3:2]
product: N#CC(/C=[N+](/[O-])[O:1][CH3:2])[S-:3]
bonds: broken C2–S3; formed O1–C2
reaction energy: 12.9 ± 0.6 kcal/mol
barrier: 64.5 ± 0.7 kcal/mol

reactant: C[C:1]1=N[N:2]([CH2:3]C#[C:4]CO)C1
product: C[C:1]1([C:4](=C=[CH2:3])CO)C[N:2]=N1
bonds: broken N2–C3; formed C1–C4
reaction energy: -3.6 ± 0.7 kcal/mol
barrier: 34.1 ± 0.7 kcal/mol

reactant: C[C:1]1=[N:2][N:3](CC#CCO)[CH2:4]1
product: C[C:1]#[N:2].OCC#CC[N:3]=[CH2:4]
bonds: broken C1–C4, N2–N3
reaction energy: -17.4 ± 0.7 kcal/mol
barrier: 40.5 ± 2.1 kcal/mol

reactant: C[C:1]1=NN(CC#CCO)[CH2:2]1
product: C[CH:1]1N=[N+](CC#CCO)[CH-:2]1
bonds: broken C2–H3; formed C1–H3
reaction energy: 27.5 ± 0.7 kcal/mol
barrier: 53.1 ± 0.7 kcal/mol

reactant: CC1=N[N:1]([CH2:2]C#[C:3]CO)[CH2:4]1
product: CC1=N[N:1]=[CH:4]1.OC[CH:3]=C=[CH2:2]
bonds: broken N1–C2, C4–H5; formed C3–H5
reaction energy: 42.6 ± 0.7 kcal/mol
barrier: 62.3 ± 0.7 kcal/mol

reactant: C[C:1]1=[N:2]N([CH2:3]C#[C:4]CO)C1
product: C[C:1]12CN([NH:2]1)[CH:3]=C=[C:4]2CO
bonds: broken C3–H5; formed C1–C4, N2–H5
reaction energy: 36.4 ± 0.7 kcal/mol
barrier: 73.1 ± 0.7 kcal/mol

reactant: CC1=NN(C[C:1]#[C:2]C[OH:3])C1
product: CC1=NN(C/[CH:1]=[C:2]2\C[O:3]2)C1
bonds: broken O3–H4; formed C1–H4, C2–O3
reaction energy: 5.4 ± 0.7 kcal/mol
barrier: 79.0 ± 0.7 kcal/mol

reactant: CN(C)/[CH:2]=C/O[PH:1]C
product: CN(C)[CH2:2][CH-]/[O+]=[P:1]/C
bonds: broken P1–H3; formed C2–H3
reaction energy: 32.0 ± 0.6 kcal/mol
barrier: 44.5 ± 0.6 kcal/mol

reactant: CN(C)/C=[CH:2]/O[PH:1]C
product: C[N+](C)=C[CH2:2]O[P-:1]C
bonds: broken P1–H3; formed C2–H3
reaction energy: 36.0 ± 2.1 kcal/mol
barrier: 46.9 ± 0.6 kcal/mol

reactant: C[C:1](OCCBr)=[O:2].O[BH2:3]
product: C[CH:1](OCCBr)[O:2][BH:3]O
bonds: broken B3–H4; formed C1–H4, O2–B3
reaction energy: -35.7 ± 0.6 kcal/mol
barrier: 17.2 ± 0.6 kcal/mol

reactant: C[C:2](=O)[O:1]CCBr.O[BH2:3]
product: C[CH:2]=O.O[BH:3][O:1]CCBr
bonds: broken O1–C2, B3–H4; formed O1–B3, C2–H4
reaction energy: -23.2 ± 0.6 kcal/mol
barrier: 24.1 ± 0.6 kcal/mol

reactant: Clc1c[cH:2]c(CC(Br)[CH:3]=[CH2:4])c[cH:1]1
product: ClC1=C[C@@H:2]2C3=C[C@H:1]1[C@@H:3]([C@@H](Br)C3)[CH2:4]2
bonds: formed C1–C3, C2–C4
reaction energy: 57.3 ± 0.9 kcal/mol
barrier: 73.6 ± 0.9 kcal/mol

reactant: Clc1c[cH:1]c(CC(Br)[CH:3]=[CH2:4])c[cH:2]1
product: ClC1=C[C@@H:1]2C3=C[C@H:2]1[C@@H:3]([C@H](Br)C3)[CH2:4]2
bonds: formed C1–C4, C2–C3
reaction energy: 57.0 ± 0.8 kcal/mol
barrier: 73.7 ± 0.9 kcal/mol

reactant: Clc1ccc([CH2:1][CH:2]([Br:3])[CH:4]=[CH2:5])cc1
product: Clc1ccc(/[CH:1]=[CH:2]/[CH:4]([Br:3])[CH3:5])cc1
bonds: broken C1–H6, C2–Br3; formed Br3–C4, C5–H6
reaction energy: -4.0 ± 0.8 kcal/mol
barrier: 75.1 ± 2.3 kcal/mol

reactant: BrCC[CH:1]=[O:2].C(=[CH2:3])[OH:4]
product: BrCC[CH:1]([OH:2])[CH2:3]C=[O:4]
bonds: broken O4–H5; formed C1–C3, O2–H5
reaction energy: -24.8 ± 0.6 kcal/mol
barrier: 14.2 ± 0.6 kcal/mol

reactant: BrCC[CH:1]=[O:2].C=C[OH:3]
product: C=C[O:3][CH:1](CCBr)[OH:2]
bonds: broken O3–H4; formed C1–O3, O2–H4
reaction energy: -13.6 ± 0.6 kcal/mol
barrier: 34.0 ± 0.6 kcal/mol

reactant: BrC[CH2:1]C=[O:2].O[CH:4]=[CH2:3]
product: O[CH:4]([O:2]/C=[CH:1]/CBr)[CH3:3]
bonds: broken C1–H5; formed O2–C4, H5–C3
reaction energy: -15.4 ± 0.6 kcal/mol
barrier: 35.7 ± 0.6 kcal/mol

reactant: BrC[CH2:1]C=[O:2].O[CH:4]=[CH2:3]
product: O[CH2:4][CH2:3][O:2]/C=[CH:1]/CBr
bonds: broken C1–H5; formed O2–C3, H5–C4
reaction energy: -4.7 ± 0.6 kcal/mol
barrier: 47.5 ± 0.6 kcal/mol